Computed barriers and reaction energies (gas phase, electronic energies; machine-learned potential)

CC[C:2]1(C(C)=[CH2:1])C[NH:4][CH2:3]1>>CC[C:2](C[N:4]=[CH2:3])=C(C)[CH3:1]
broken C2–C3, N4–H5; formed C1–H5
energy change -6.0 ± 0.6 kcal/mol; activation energy 51.9 ± 2.1 kcal/mol

C=C(C)C1(CC)[CH2:1][NH:2][CH2:3]1>>C=C(C)C(CC)([CH3:1])[CH:3]=[NH:2]
broken C1–N2, C3–H4; formed C1–H4
energy change -13.7 ± 0.6 kcal/mol; activation energy 75.2 ± 2.1 kcal/mol

CCC1([C:2](C)=[CH2:1])C[NH:3]C1>>CCC12C[N:3](C1)[C:2]2(C)[CH3:1]
broken N3–H4; formed C1–H4, C2–N3
energy change 29.4 ± 0.6 kcal/mol; activation energy 99.4 ± 0.7 kcal/mol